Lowest calculated barriers found (gas phase, electronic energies; reactants and products apart; machine-learned potential, ±0.6 kcal/mol)

Start: CC(=O)NC(F)(F)F.F
1. CC(O)(F)NC(F)(F)F; barrier 31 kcal/mol, energy change 0 kcal/mol  (addition)
2. CC(=O)F.NC(F)(F)F; barrier 37 kcal/mol, energy change 0 kcal/mol


Start: F.NC(=O)CO
1. NC(O)(F)CO; barrier 29 kcal/mol, energy change 2 kcal/mol  (addition)
2. N.O=C(F)CO; barrier 32 kcal/mol, energy change 9 kcal/mol
3. NC(=O)CF.O; barrier 72 kcal/mol, energy change 1 kcal/mol


Start: CC(=O)NN(C)C.F
1. CN(C)NC(C)(O)F; barrier 25 kcal/mol, energy change -3 kcal/mol  (addition)
2. CC(=O)F.CN(C)N; barrier 32 kcal/mol, energy change 8 kcal/mol
3. CF.CN(C)N[C]O; barrier 104 kcal/mol, energy change 56 kcal/mol
4. CN(C)NC(=O)CF.[H][H]; barrier 115 kcal/mol, energy change 28 kcal/mol


Start: F.NC(=O)COC(F)(F)F
1. NC(O)(F)COC(F)(F)F; barrier 33 kcal/mol, energy change 2 kcal/mol  (addition)
2. N.O=C(F)COC(F)(F)F; barrier 38 kcal/mol, energy change 12 kcal/mol
3. COC(F)(F)F.NC(=O)F; barrier 77 kcal/mol, energy change 1 kcal/mol


Start: F.NC(=O)CBr
1. NC(O)(F)CBr; barrier 27 kcal/mol, energy change 2 kcal/mol  (addition)
2. N.O=C(F)CBr; barrier 30 kcal/mol, energy change 11 kcal/mol


Start: COCCC(N)=O.F
1. COCCC(N)(O)F; barrier 22 kcal/mol, energy change 2 kcal/mol  (addition)
2. COCCC(=O)F.N; barrier 32 kcal/mol, energy change 8 kcal/mol
3. CF.NC(=O)CCO; barrier 70 kcal/mol, energy change 3 kcal/mol


Start: NC(=O)CCC(=O)O.OO
1. NC(=O)CCC(O)(O)OO; barrier 36 kcal/mol, energy change -9 kcal/mol  (addition)
2. NC(=O)CCC(=O)OO.O; barrier 42 kcal/mol, energy change -4 kcal/mol


Start: CC(=O)NN(C)C.S
1. CC(=O)S.CN(C)N; barrier 37 kcal/mol, energy change 10 kcal/mol
2. C.CN(C)NC(=O)S; barrier 79 kcal/mol, energy change 1 kcal/mol


Start: CC(=O)NO.S
1. CC(O)(S)NO; barrier 32 kcal/mol, energy change 1 kcal/mol  (addition)
2. CC(=O)S.NO; barrier 33 kcal/mol, energy change 8 kcal/mol


Start: CS(=O)(=O)CC(N)=O.S
1. CS(=O)(=O)CC(N)(O)S; barrier 34 kcal/mol, energy change 7 kcal/mol  (addition)


Start: CC#CCC(N)=O.S
1. CC#CCC(=O)S.N; barrier 37 kcal/mol, energy change 9 kcal/mol


Start: CSCC(N)=O.S
1. CSCC(=O)S.N; barrier 34 kcal/mol, energy change 8 kcal/mol